Computed reactions, easiest found (gas phase, electronic energies; relative to separate molecules; products apart, ions in contact; closed-shell steps only)

**C=C(C)/C=N/Cl.C=C(CP)OC**
- COC1(CP)CCC(C)=CN1Cl: activation energy 24.9 ± 0.8 kcal/mol, energy change -28.8 ± 0.8 kcal/mol  ([4+2] cycloaddition)
- COC1(CP)CC(C)=CN(Cl)C1: activation energy 33.1 ± 0.8 kcal/mol, energy change -25.0 ± 0.8 kcal/mol  ([4+2] cycloaddition)

* * *

**C=P.COC(=O)/C=C/C(=O)O**
- COC(=O)/C=C/C(=O)OPC: activation energy 13.2 ± 0.8 kcal/mol, energy change -33.2 ± 0.8 kcal/mol  (addition)
- COC(=O)C1C=C(O)OPC1: activation energy 17.0 ± 0.8 kcal/mol, energy change -29.9 ± 0.8 kcal/mol  ([4+2] cycloaddition)

* * *

**CNC.COC(=O)/C=C\Cl**
- COC(=O)/C=C\[NH+](C)C.[Cl-]: activation energy 14.9 ± 0.7 kcal/mol, energy change -7.3 ± 0.7 kcal/mol  (substitution at carbon)

* * *

**CC1=NCNS1.O/N=C/CPO**
- C/C=N/CN[S-].O/N=C/CP=[OH+]: activation energy 58.5 ± 2.2 kcal/mol, energy change 38.3 ± 2.2 kcal/mol

* * *

**C=CO.COC(=O)/C=C/B(O)O**
- COC(=O)CC(CC=O)B(O)O: activation energy 22.4 ± 0.8 kcal/mol, energy change -36.1 ± 0.8 kcal/mol  (addition)
- COC(=O)C(CC=O)CB(O)O: activation energy 25.2 ± 0.8 kcal/mol, energy change -33.7 ± 0.8 kcal/mol  (addition)
- C=COC(CC(=O)OC)B(O)O: activation energy 47.8 ± 0.8 kcal/mol, energy change -13.9 ± 0.8 kcal/mol  (addition)
- COC(=O)/C=C/B(O)OCCO: activation energy 62.8 ± 0.8 kcal/mol, energy change -10.8 ± 0.8 kcal/mol  (addition)

* * *

**CC#CC(C)=S.N#N**
- C=C=C(N=N)C(C)=S: activation energy 68.2 ± 0.6 kcal/mol, energy change 59.4 ± 0.6 kcal/mol  (addition)
- C/C(N=N)=C1/CC1=S: activation energy 100.0 ± 0.6 kcal/mol, energy change 65.7 ± 0.6 kcal/mol

* * *

**CC1SCOC(=O)C1=N**
- C/C=C(/N)C(=O)OC=S: activation energy 58.3 ± 0.6 kcal/mol, energy change 10.1 ± 0.6 kcal/mol
- C/C=C(\N)C(=O)OC=S: activation energy 60.5 ± 0.6 kcal/mol, energy change 5.2 ± 0.6 kcal/mol
- CC(SC=O)C(=N)C=O: activation energy 73.3 ± 0.6 kcal/mol, energy change 10.6 ± 0.6 kcal/mol
- CCSCOC(=O)C#N: activation energy 104.5 ± 0.6 kcal/mol, energy change 7.5 ± 0.6 kcal/mol

* * *

**C=C(C)C(CO)CC#N**
- C=O.CC(C)=CCC#N: activation energy 44.3 ± 0.6 kcal/mol, energy change 19.0 ± 0.6 kcal/mol  (loss of formaldehyde)
- C=C(C)C1COC(=N)C1: activation energy 63.4 ± 0.6 kcal/mol, energy change -4.5 ± 0.6 kcal/mol
- C=C(C)C(=C)CC#N.O: activation energy 69.7 ± 0.6 kcal/mol, energy change 7.9 ± 0.6 kcal/mol  (loss of water)
- C=C(C)/C=C/O.C=C=N: activation energy 69.7 ± 0.6 kcal/mol, energy change 42.4 ± 0.6 kcal/mol
- C[C@@H]1COC[C@H]1CC#N: activation energy 78.1 ± 0.6 kcal/mol, energy change -7.5 ± 0.6 kcal/mol
- C[C@@H]1C[C@@H](C#N)[C@H]1CO: activation energy 78.1 ± 2.1 kcal/mol, energy change 2.1 ± 0.6 kcal/mol
- C#N.C=C(C)C(=C)CO: activation energy 85.9 ± 2.1 kcal/mol, energy change 27.4 ± 0.6 kcal/mol  (loss of hydrogen cyanide)
- C=C(C)CCC#N.C=O: activation energy 94.1 ± 0.6 kcal/mol, energy change 19.1 ± 0.6 kcal/mol  (loss of formaldehyde)
- C=C(C)C(C=C=N)CO: activation energy 95.1 ± 0.6 kcal/mol, energy change 26.8 ± 0.6 kcal/mol